Computed reactions and their energies (gas phase, no zero-point energy; reactants and products apart; from a machine-learned potential, ±3 kJ/mol)

reaction, reaction energy (kJ/mol)
NC/C=C(\N)CN=O>>C=C(N)C(CN)N=O,8
NC/C=C(\N)CN=O>>N/C=C\C1(N)CN1O,13
NC/C=C(\N)CN=O>>NC[C@H]1ON=C[C@H]1N,-83
NC/C=C(\N)CN=O>>NC/C=C(N)/C=N/O,-61
NC/C=C(\N)CN=O>>C=NO.NC#CCN,132
CC[C@](C)(Cl)[C@@H](C)C(O)O>>CC[C@](C)(Cl)[C@@H](C)C=O.O,34
CC[C@](C)(Cl)[C@@H](C)C(O)O>>CCC(C)(Cl)CC.O=CO,-11
CC(=N)C#CF.N=C1OC1=O>>CC1=C=C(F)NC(=O)C(=O)N1,-338
CC(=N)C#CF.N=C1OC1=O>>CC1=C=C(F)OC2(N1)OC2=N,-82
C=C/C=C(\Cl)C(C)(O)CO>>C=CC/C(Cl)=C(/C)O.C=O,107
C=C/C=C(\Cl)C(C)(O)CO>>C[C@](O)(CO)[C@@]1(Cl)C=CC1,47
C=C/C=C(\Cl)C(C)(O)CO>>C=C/C=C(\Cl)C(=C)CO.O,67
C=C/C=C(\Cl)C(C)(O)CO>>C=CC[C@]1(Cl)OC[C@]1(C)O,40
C=C/C=C(\Cl)C(C)(O)CO>>C/C=C\[C@]1(Cl)C[C@@]1(O)CO,61
C=C/C=C(\Cl)C(C)(O)CO>>C.C=C/C=C(\Cl)C(=O)CO,40
C=C/C=C(\Cl)C(C)(O)CO>>C=C/C=C(\Cl)C(C)=O.CO,64
C=C/C=C(\Cl)C(C)(O)CO>>C=C/C=C(\Cl)C(C)O.C=O,100
CN[C@H]1CC(=O)C[C@@H]1O>>C=C(O)CC(C=O)NC,72
CN[C@H]1CC(=O)C[C@@H]1O>>C=C(O)C(CC=O)NC,81
CN[C@H]1CC(=O)C[C@@H]1O>>O[C@H]1C[C@]2(O)CN[C@H]1C2,12
CN[C@H]1CC(=O)C[C@@H]1O>>CNC(C=O)CC(C)=O,29
CN[C@H]1CC(=O)C[C@@H]1O>>CNCCC(=O)CC=O,42
CN[C@H]1CC(=O)C[C@@H]1O>>C/N=C/C(O)CC(C)=O,27
CN[C@H]1CC(=O)C[C@@H]1O>>C/N=C\C(O)CC(C)=O,54
CCC(O)C(O)=C=C=S>>CCC(O)C(=O)C=C=S,-74
CCC(O)C(O)=C=C=S>>CC[C@H]1O[C@@]1(O)C=C=S,27
CCC(O)C(O)=C=C=S>>CCC1OC(S)=C=C1O,62
CCC(O)C(O)=C=C=S>>CCC=O.OC#CC=S,145
CCC(O)C(O)=C=C=S>>CC.O=CC(O)=C=C=S,76
CC(N(C)CO)C(C)(C)Br>>C=O.CNC(C)C(C)(C)Br,61
CC(N(C)CO)C(C)(C)Br>>Br.CC(C)=C(C)N(C)CO,73
CC1=CCO[SiH](C)C1>>C=CC(=C)C.C[SiH]=O,202
CC1=CCO[SiH](C)C1>>CC1=CC[OH+][SiH](C)[CH-]1,283
CC1=CCO[SiH](C)C1>>C=[SiH]OCCC(=C)C,214
CC1=CCO[SiH](C)C1>>C=C(C)/C=C\O[SiH2]C,100
CC1=CCO[SiH](C)C1>>C/C=C(/C)C[Si](C)=O,61